Loss of methanol, calculated (gas phase, electronic energies; closed-shell steps only; machine-learned potential, ±0.6 kcal/mol)

(barrier; kcal/mol)
CO[C@@](C)(Cl)[C@]1(O)CN1 → C=C(Cl)C1(O)CN1.CO: 77
COC(=O)CC(C)(C)C → CC(C)(C)C=C=O.CO: 76
COCC(=O)OC → CO.COC=C=O: 79
CC/N=C/N(OC)C(C)N → CCN=C=NC(C)N.CO: 67
COC1(O)C=CNCO1 → CO.O=C1C=CNCO1: 38
COC(=O)CC(F)(F)F → CO.O=C=CC(F)(F)F: 78